Reactions found by calculation (gas phase, no zero-point energy; products apart; closed-shell steps only)

reactant: CC(N(N)CO)[NH:2]C(CN)=[CH2:1]
product: CC(N(N)CO)[NH2+:2]C(CN)=[CH-:1]
bonds: broken C1-H3; formed N2-H3
barrier: 78.8 ± 0.8 kcal/mol
reaction energy: 67.3 ± 0.8 kcal/mol

reactant: CC(N[C:2](CN)=[CH2:1])N(N)[CH2:3]O
product: C[C@H]1N[C@:2](CN)([CH3:1])[C@@H:3](O)N1N
bonds: broken C3-H4; formed C1-H4, C2-C3
barrier: 92.3 ± 0.8 kcal/mol
reaction energy: -19.6 ± 0.8 kcal/mol

reactant: C[C@H](F)[C@@:1]1(C)[CH:2]=[N:3]1
product: C[C@H](F)[C@H:1](C)[C:2]#[N:3]
bonds: broken C1-N3, C2-H4; formed C1-H4
barrier: 44.0 ± 2.1 kcal/mol
reaction energy: -42.0 ± 0.5 kcal/mol

reactant: C[C@]1([C@H:2]([CH3:1])[F:3])C=N1
product: CC1([CH:2]=[CH2:1])C=N1.[FH:3]
bonds: broken C1-H4, C2-F3; formed F3-H4
barrier: 58.0 ± 0.5 kcal/mol
reaction energy: 15.3 ± 0.5 kcal/mol

reactant: C[C@H:1]([F:2])[C@@:3]1(C)C=[N:4]1
product: C[C@@H:1]1[C@@:3](C)([F:2])C=[N:4]1
bonds: broken C1-F2, C3-N4; formed C1-N4, F2-C3
barrier: 58.9 ± 0.5 kcal/mol
reaction energy: -13.3 ± 0.5 kcal/mol

reactant: C[C@:3]1([C@@H:2](F)[CH3:1])C=[N:4]1
product: C[C:3]1=C[NH:4]1.F[CH:2]=[CH2:1]
bonds: broken C1-H5, C2-C3; formed N4-H5
barrier: 75.6 ± 0.5 kcal/mol
reaction energy: 59.2 ± 0.5 kcal/mol